Calculated relative energies of isomers, kcal/mol (electronic energies, gas phase; best shapes found; from a machine-learned potential)

CC1(C)CCC(=S)O1  0.0
C=C(C)CCC(=O)S  10.9 ± 0.6
C=C(C)CCC(O)=S  13.1 ± 0.6
CC1(C)CC=C(S)O1  14.3 ± 0.6
C[C@@]12CC[C@@](S)(C1)O2  25.6 ± 0.6
CC(C)(O)CC=C=S  27.8 ± 0.6

C=C=C(O)C=O  0.0
C=CC(O)=C=O  0.4 ± 0.2
C=C1C(=O)C1O  27.9 ± 0.2

CC(C)/C(CC#N)=N/O  0.0
CC(C)/C(CC#N)=[NH+]/[O-]  10.1 ± 0.6
CC(C)C1=NON[C]C1  66.2 ± 0.6

C=CC(C)C=O  0.0
C/C=C\CC=O  0.1 ± 0.3
C=C[C@@H]1C[C@@H]1O  17.9 ± 0.3

C[C@@H]1CCC(C)(C)[C@@H]1C  0.0
CC(C)[C@@H]1CCC[C@H]1C  0.3 ± 0.4
C=C[C@@H](C)[C@@H](C)C(C)C  17.9 ± 0.4

C[C@H]1C[C@H](O)N(C)C1  0.0
C[C@@H]1CN(C)C[C@H]1O  4.4 ± 0.6
CC(C=O)CN(C)C  13.8 ± 0.6
CCCN(C)CC=O  15.7 ± 0.6

C[C@@H]1CN(C)[C@H]2C[C@@H]12  0.0
C/C=C\C=C\N(C)C  2.8 ± 0.6
C=C/C(C)=C\N(C)C  6.7 ± 0.6
C=CCC(=C)N(C)C  9.4 ± 0.6
C=C/C=C\CN(C)C  10.6 ± 0.6
C=C[C@@H]1C[C@@H]1N(C)C  17.1 ± 0.6
C=C=CC(C)N(C)C  23.7 ± 0.6
C=C=CCCN(C)C  25.0 ± 0.6
C=C[C@@H]1[CH-][C@@H]1[NH+](C)C  80.7 ± 0.6

C[C@@]1(O)OCC[C@@H]1O  0.0
CCOC(C)(O)C=O  10.6 ± 0.3
CCOCC(O)C=O  19.6 ± 0.3
CCO[C@@]1(C)O[C@H]1O  25.5 ± 0.3

CC(/C=C/N)/C=C/C#N  0.0
N#C/C=C/[C@@H]1C[C@H]1CN  9.4 ± 0.6
NC[C@@H]1C[C@H]2C=CC2=N1  31.9 ± 0.6
N=C=C=C[C@@H]1C[C@H]1CN  48.8 ± 0.6

O=C=CN=C1COC1  0.0
[C-]#[N+]C1(C=O)COC1  0.2 ± 0.6
O=C1C=NC12COC2  0.9 ± 0.6